Calculated reactions, lowest barriers found (gas phase, electronic energies; relative to separate molecules; machine-learned potential, ±0.8 kcal/mol)

reaction, reaction energy, barrier (kcal/mol)
BCCC=O.N/C(O)=C/CS>>BCC[C@@H](O)[C@H](CS)C(=N)O,-21.8,8.6
BCCC=O.N/C(O)=C/CS>>BCCCOC(CS)C(=N)O,-13.4,46.7